Computed reactions, easiest found (gas phase, electronic energies; products apart; from a machine-learned potential, ±0.03 eV)

Start: BN(C)C1=NCN(O)C1
- BN(C)C1=NCN=C1.O: Ea = 2.36 eV, ΔE = -1.29 eV
- BN(C)C1=NC=NC1.O: Ea = 2.51 eV, ΔE = -1.38 eV
- BN(C)/C=N/C[N+](=C)[O-]: Ea = 2.64 eV, ΔE = 0.80 eV
- BN(C)C(/C=N/O)N=C: Ea = 3.47 eV, ΔE = 0.78 eV
- BN(C)C1=NCNC1O: Ea = 3.76 eV, ΔE = -1.24 eV
- BN(C)/C(CN=O)=N/C: Ea = 4.63 eV, ΔE = 1.10 eV